Computed reactions and barriers (gas phase, electronic energies; products apart; machine-learned potential, ±0.6 kcal/mol)

CC1(F)C[NH:1][CH2:2][S:3]C1>>CC(F)(C[N:1]=[CH2:2])C[SH:3]
broken N1-H4, C2-S3; formed S3-H4
barrier 54.0 kcal/mol   ΔE = +16.9 kcal/mol

C[C:1]1([F:2])CNCS[CH2:3]1>>C[C:1]1=[CH:3]SCNC1.[FH:2]
broken C1-F2, C3-H4; formed F2-H4
barrier 66.0 kcal/mol   ΔE = +14.6 kcal/mol

C1NC[C:2]([CH3:1])([F:3])CS1>>C1NC[C:2](=[CH2:1])CS1.[FH:3]
broken C1-H4, C2-F3; formed F3-H4
barrier 67.4 kcal/mol   ΔE = +18.2 kcal/mol

C[C:1]1([F:2])CSCN[CH2:3]1>>C[C:1]1=[CH:3]NCSC1.[FH:2]
broken C1-F2, C3-H4; formed F2-H4
barrier 68.1 kcal/mol   ΔE = +14.8 kcal/mol